Isomers, calculated energies in kcal/mol (gas phase, electronic energies; best shapes found; machine-learned potential, ±0.5 kcal/mol)

O=C(OCB(O)O)OCC(F)(F)F  0
O=C(OCC(F)(F)F)OB(O)CO  8
OB1COC(O)(OCC(F)(F)F)O1  14

C=C1SCC(=O)[Si]1(C)Cl  0
C=C1SC=C(O)[Si]1(C)Cl  2
C[C@]12S[C@H]1C(=O)[Si@]2(C)Cl  6
C=C([S+]1[C-]=C1)[Si](C)(O)Cl  32

O=C/N=C(\S)Cl  0
ClC1=NCOS1  14
ClC1=NOCS1  35
ClC12OCN1S2  47
S=C(Cl)N1CO1  61

Cl/C=C\PBr  0
ClP/C=C\Br  1
P/C(Cl)=C/Br  18
Cl[C@H]1P[C@H]1Br  21
ClC=[PH]=CBr  62